Lowest calculated barriers found (gas phase, no zero-point energy; relative to separate molecules; from a machine-learned potential)

**CC1C=C(N)S1.F[C@@]1(Br)[C@@H]2S[C@@H]21**

| product | barrier (kcal/mol) | reaction energy (kcal/mol) | kind |
|---|---|---|---|
| C[C@@H]1SC(=[NH2+])[C@H]1[C@H]1[C@@H]([S-])[C@@]1(F)Br | 33.9 ± 2.2 | -23.3 ± 0.8 |  |